[1,2] shift of a group, calculated reaction energy and barrier (electronic energies, gas phase; closed-shell steps only)

reaction energy, barrier in kJ/mol
CO[SiH2]S(C)=O>>CO[SiH2]OSC  -133 ± 2  24 ± 2
N#CC1=CC(=O)C=CC1([O-])F>>N#CC1(F)C=C([O-])C=CC1=O  31 ± 3  36 ± 3
COCCO[SiH2]S(C)(=O)=O>>COCCO[SiH2]OS(C)=O  -109 ± 3  57 ± 3
CCO[SiH2]C#N>>[C-]#[N+][SiH2]OCC  9 ± 2  111 ± 2
O=[N+]([O-])CO[SiH3]>>O=NOCO[SiH3]  -4 ± 2  228 ± 2
CC(C)CO[SiH2]c1cccs1>>CC(C)CO[SiH2]C1[C]SC=C1  230 ± 3  232 ± 3
C/[N+]([O-])=C\c1ccccc1>>CO/N=C/c1ccccc1  -25 ± 3  282 ± 3
C/[N+]([O-])=C\Br>>CO/N=C/Br  -18 ± 2  291 ± 2
C/[N+]([O-])=C/OC(F)(F)F>>CO/N=C\OC(F)(F)F  -20 ± 3  298 ± 3
C/C=[N+](/C)[O-]>>C/C=N\OC  -2 ± 2  311 ± 2
CC/C=[N+](/C)[O-]>>CC/C=N\OC  -1 ± 2  312 ± 2
C/[N+]([O-])=C/Cc1ccccc1>>CO/N=C\Cc1ccccc1  0 ± 3  313 ± 3
COc1ccc(/C=[N+](/C)[O-])cc1>>CO/N=C\c1ccc(OC)cc1  7 ± 4  313 ± 4
C/[N+]([O-])=C/CC(=O)O>>CO/N=C\CC(=O)O  10 ± 2  318 ± 3